Calculated barriers (gas phase, electronic energies; relative to the pair in contact; closed-shell steps only)

Reactions of CC#[O+].CSC(=O)CC=O

| product | barrier (kcal/mol) |
|---|---|
| C/[S+]=C(/CC=O)OC(C)=O | 2.4 ± 0.7 |
| C=[S+]C(CC=O)OC(C)=O | 57.3 ± 0.7 |

---

Reactions of CSC(=O)CC1CO1.[BH4-]

| product | barrier (kcal/mol) |
|---|---|
| B.CSC(=O)CC(C)[O-] | 19.9 ± 0.6 |
| B.CSC(=O)CCC[O-] | 22.3 ± 0.7 |
| CS.[BH3-]C(=O)CC1CO1 | 22.6 ± 0.6 |
| B.[CH2-]C(O)CC(=O)SC | 43.3 ± 0.7 |

---

Reactions of CSC(=O)CF.[BH4-]

| product | barrier (kcal/mol) |
|---|---|
| CS.[BH3-]C(=O)CF | 20.8 ± 0.5 |

---

Reactions of CSC(=O)CC1CCC1.[Br-]

| product | barrier (kcal/mol) |
|---|---|
| CBr.O=C([S-])CC1CCC1 | 64.6 ± 0.7 |
| BrCC1CCC1.C[S-].[C-]#[O+] | 64.7 ± 0.7 |
| CSC(=O)C[CH-]CCCBr | 80.7 ± 2.2 |